Loss of acetylene, calculated barrier and reaction energy (gas phase, no zero-point energy; products apart; closed-shell steps only; ±0.6 kcal/mol)

barrier, reaction energy in kcal/mol
C=CO/C(=C/C)SC | C#C.CCC(=O)SC | 54 | 10
C#CC(CC)(NC)SC | C#C.CC/C(=N/C)SC | 60 | 14
C=CO/C(C=C)=C\C | C#C.C=CC(=O)CC | 61 | 22
C=CP(C#CBr)CN | C#C.NCP=C=CBr | 62 | 36